Calculated barriers for different R in [R]C(C)N=[N+]=[N-] (loss of nitrogen) (gas phase, no zero-point energy; lowest routes found)

R = 4-(trifluoromethyl)phenyl: CC(N=[N+]=[N-])c1ccc(C(F)(F)F)cc1 → C/N=C/c1ccc(C(F)(F)F)cc1.N#N

barrier, kcal/mol
CC(F)N=[N+]=[N-] → C/N=C/F.N#N: 35.9 ± 0.5
CC(Cl)N=[N+]=[N-] → C/N=C/Cl.N#N: 36.5 ± 2.0
CC(O)N=[N+]=[N-] → C/N=C/O.N#N: 37.5 ± 0.4
CC(=O)OC(C)N=[N+]=[N-] → C/N=C/OC(C)=O.N#N: 37.7 ± 0.6
CC(N=[N+]=[N-])C(N)=O → C/N=C/C(N)=O.N#N: 38.7 ± 2.1
CC(N=[N+]=[N-])Oc1ccccc1 → C/N=C/Oc1ccccc1.N#N: 39.2 ± 0.8
CC(N=[N+]=[N-])N(C)C → C/N=C/N(C)C.N#N: 39.3 ± 0.6
CSC(C)N=[N+]=[N-] → C/N=C/SC.N#N: 39.9 ± 2.1
CC(=O)C(C)N=[N+]=[N-] → C/N=C/C(C)=O.N#N: 40.0 ± 2.1
CC(S)N=[N+]=[N-] → C/N=C/S.N#N: 40.1 ± 2.0
CC(N=[N+]=[N-])c1ccc(C(F)(F)F)cc1 → C/N=C/c1ccc(C(F)(F)F)cc1.N#N: 40.2 ± 2.3
CC(N=[N+]=[N-])c1ccncc1 → C/N=C/c1ccncc1.N#N: 40.2 ± 2.1
CC(N=[N+]=[N-])c1ccc(Cl)cc1 → C/N=C/c1ccc(Cl)cc1.N#N: 40.4 ± 2.2
COC(C)N=[N+]=[N-] → C/N=C/OC.N#N: 40.4 ± 0.5
CC(N=[N+]=[N-])c1ccc(F)cc1 → C/N=C/c1ccc(F)cc1.N#N: 40.5 ± 2.2
CC(N=[N+]=[N-])c1cccs1 → C/N=C/c1cccs1.N#N: 40.6 ± 2.1
CC(N=[N+]=[N-])c1ccccc1 → C/N=C/c1ccccc1.N#N: 40.7 ± 2.1
Cc1ccc(C(C)N=[N+]=[N-])cc1 → C/N=C/c1ccc(C)cc1.N#N: 40.8 ± 2.2
CC(N=[N+]=[N-])c1ccco1 → C/N=C/c1ccco1.N#N: 40.8 ± 2.1
COc1ccc(C(C)N=[N+]=[N-])cc1 → C/N=C/c1ccc(OC)cc1.N#N: 40.9 ± 2.2
C[C@@H](N=[N+]=[N-])[C@@H]1CO1 → C/N=C/C1CO1.N#N: 41.3 ± 2.1
C=C(C)C(C)N=[N+]=[N-] → C=C(C)/C=N/C.N#N: 41.3 ± 2.1
C#CCC(C)N=[N+]=[N-] → C#CC/C=N/C.N#N: 41.6 ± 2.1
CC(N=[N+]=[N-])C1CC1 → C/N=C/C1CC1.N#N: 41.8 ± 2.1
COCC(C)N=[N+]=[N-] → C/N=C/COC.N#N: 41.9 ± 2.1
C#CC(C)N=[N+]=[N-] → C#C/C=N/C.N#N: 41.9 ± 2.1
CC(N=[N+]=[N-])S(C)(=O)=O → C/N=C/S(C)(=O)=O.N#N: 42.0 ± 2.1
CC(C)C(C)N=[N+]=[N-] → C/N=C/C(C)C.N#N: 42.1 ± 2.1
CC(=O)CC(C)N=[N+]=[N-] → C/N=C/CC(C)=O.N#N: 42.3 ± 2.1
CC(C)N=[N+]=[N-] → C/C=N/C.N#N: 42.4 ± 2.0
CC#CC(C)N=[N+]=[N-] → CC#C/C=N/C.N#N: 42.4 ± 2.1
CCC(C)N=[N+]=[N-] → CC/C=N/C.N#N: 42.8 ± 2.1
CC(CN)N=[N+]=[N-] → C/N=C/CN.N#N: 42.8 ± 2.1
CC(CO)N=[N+]=[N-] → C/N=C/CO.N#N: 43.0 ± 2.1